Easiest reactions found, calculated (electronic energies, gas phase; products apart; closed-shell steps only)

Start: CCCC(=O)CCCOC

| product | barrier (kcal/mol) | reaction energy (kcal/mol) |
|---|---|---|
| CC/C=C(/O)CCCOC | 69.9 ± 0.4 | 12.0 ± 0.4 |
| C=CCC(=O)CCC.CO | 75.2 ± 0.4 | 18.5 ± 0.4 |
| C=CCOC.CCCC=O | 83.7 ± 0.4 | 32.6 ± 0.4 |
| CC/C=C(\O)CCCOC | 96.0 ± 0.4 | 14.3 ± 0.4 |
| C=CCC(C)=O.CCOC | 117.7 ± 2.1 | 25.1 ± 0.4 |